Lowest calculated barriers found (electronic energies, gas phase; closed-shell steps only; machine-learned potential, ±0.6 kcal/mol)

{"reactant": "C[C@H]1CSO[C@@H](C)C1=O", "reactions_kcal_mol": [{"product": "C[C@@H](C=S)C(=O)[C@H](C)O", "barrier": 66.9, "reaction_energy": 0.6}, {"product": "CC1=C(O)C(C)OSC1", "barrier": 71.3, "reaction_energy": 9.2, "type": "[1,3] hydrogen shift"}, {"product": "C=CC(=O)C(C)CSO", "barrier": 71.3, "reaction_energy": 12.9}, {"product": "CC1=C(O)C(C)CSO1", "barrier": 73.3, "reaction_energy": 10.9, "type": "[1,3] hydrogen shift"}, {"product": "CC[C@H]1SO[C@@H](C)C1=O", "barrier": 98.2, "reaction_energy": 1.6}]}